Calculated start, saddle point and product (electronic energies, gas phase; ±0.4 kcal/mol)

C=CC[C]O → C=CC.[C-]#[O+] (loss of carbon monoxide)

Reactant (Å):
C -1.014 -1.451 0.594
O -0.251 -1.963 -0.323
C -0.763 0.054 0.796
C 0.536 0.578 0.288
C 0.775 0.844 -1.001
H 0.386 -1.310 -0.704
H -0.924 0.265 1.850
H -1.612 0.496 0.262
H 1.361 0.625 0.991
H -0.023 0.819 -1.734
H 1.754 1.142 -1.344

Transition state (Å), 6.4 kcal/mol above it:
C -0.906 -1.397 0.784
O -0.247 -1.828 -0.168
C -0.821 0.245 0.983
C 0.427 0.678 0.419
C 0.686 0.461 -0.916
H 0.387 -0.979 -0.669
H -0.978 0.444 2.035
H -1.708 0.526 0.411
H 1.273 0.773 1.091
H -0.122 0.539 -1.637
H 1.683 0.610 -1.307

Product (Å), at -54.1 kcal/mol:
C -1.252 -2.665 0.944
O -0.563 -2.779 0.058
C -0.767 0.880 0.992
C 0.437 0.629 0.483
C 0.713 0.412 -0.970
H 1.119 -0.586 -1.143
H -0.914 1.021 2.053
H -1.640 0.949 0.356
H 1.287 0.566 1.154
H -0.195 0.518 -1.561
H 1.450 1.126 -1.337

Changing bonds at start, saddle and product (Å; atoms numbered as listed): C1–C3 1.54, 1.66, 3.58; O2–H6 0.99, 1.17, 3.01; C5–H6 2.21, 1.49, 1.09


C#C/C=C/[SiH](S)O[SiH3] → C#CC=C.[SiH3]O[SiH]=S

Reactant (Å):
C -2.549 -2.948 -1.693
C -1.903 -2.099 -1.128
C -1.159 -1.072 -0.475
C -0.254 -1.300 0.494
Si 0.679 0.071 1.294
S 2.777 -0.239 1.127
O 0.200 1.451 0.586
Si 0.753 2.882 0.019
H -3.114 -3.700 -2.186
H -1.358 -0.057 -0.800
H -0.078 -2.327 0.799
H 0.445 0.142 2.744
H 2.724 -0.546 -0.176
H -0.367 3.542 -0.670
H 1.222 3.727 1.131
H 1.858 2.660 -0.929

Transition state (Å), 47.7 kcal/mol above it:
C -2.035 -2.804 -2.083
C -1.242 -2.067 -1.548
C -0.311 -1.205 -0.920
C 0.130 -1.367 0.355
Si 0.807 0.196 1.431
S 2.749 0.076 0.886
O -0.055 1.509 1.044
Si 0.203 2.996 0.389
H -2.731 -3.458 -2.549
H 0.068 -0.378 -1.512
H -0.214 -2.223 0.924
H 0.348 -0.263 2.749
H 1.379 -1.125 0.380
H -1.063 3.424 -0.226
H 0.583 3.938 1.454
H 1.261 2.937 -0.632

Product (Å), at +19.2 kcal/mol:
C -2.117 -0.714 -1.578
C -0.991 -0.998 -1.245
C 0.350 -1.292 -0.861
C 0.671 -2.203 0.071
Si 1.025 0.275 1.717
S 2.912 0.572 1.404
O -0.189 1.147 1.136
Si -0.406 2.352 0.025
H -3.110 -0.480 -1.870
H 1.132 -0.730 -1.357
H -0.091 -2.778 0.577
H 0.426 -0.668 2.663
H 1.707 -2.386 0.314
H -1.855 2.486 -0.183
H 0.150 3.605 0.561
H 0.264 1.999 -1.236

Bond lengths, start to saddle to product (Å; atoms in order): C4–Si5 1.84, 2.01, 2.99; S6–H13 1.34, 1.89, 3.37; C4–H13 3.14, 1.27, 1.08